Calculated reactions (gas phase, no zero-point energy; relative to the pair in contact; closed-shell steps only; from a machine-learned potential)

Start: C=[N+]([O-])[O-].CC(=O)Br
  CC(=O)C[N+](=O)[O-].[Br-]   Ea = 10 ± 3 kJ/mol
  C=C=O.C[N+](=O)[O-].[Br-]   Ea = 43 ± 2 kJ/mol

* * *

Start: Clc1ccc(C2=CCC2)cc1.[F-]
  Clc1ccc([C-]2C=CC2)cc1.F   Ea = 55 ± 4 kJ/mol
  F[C-](c1ccc(Cl)cc1)C1CC1   Ea = 282 ± 9 kJ/mol
  FCC/C=[C-]/c1ccc(Cl)cc1   Ea = 324 ± 4 kJ/mol

* * *

Start: C=CC1=CCC1.[Cl-]
  C=C/[C-]=C/CCCl   Ea = 203 ± 2 kJ/mol
  [CH-]=C(C=C)CCCl   Ea = 221 ± 2 kJ/mol
  [CH2-]C1CCC=C1Cl   Ea = 301 ± 2 kJ/mol
  C=C/[C-]=C/C=C.Cl   Ea = 323 ± 9 kJ/mol

* * *

Start: C=[NH2+].OB(O)C1=CCC1
  [NH3+]CC1CC=C1B(O)O   Ea = 36 ± 3 kJ/mol
  [NH3+]CC1(B(O)O)C=CC1   Ea = 39 ± 3 kJ/mol
  [NH2+]=C[C@@H]1CC[C@H]1B(O)O   Ea = 72 ± 3 kJ/mol
  C=[NH+][C@@H]1CC[C@H]1B(O)O   Ea = 124 ± 3 kJ/mol
  C=[NH+]C1(B(O)O)CCC1   Ea = 125 ± 3 kJ/mol

* * *

Start: COC[NH+](C)C.N
  CN.C[NH+](C)CO   Ea = 272 ± 2 kJ/mol
  C=O.C=[N+](C)C.N.[H][H]   Ea = 287 ± 2 kJ/mol

* * *

Start: CC#[O+].COC(=O)C1=CCC1
  COC(C)=O.[O+]#CC1=CCC1   Ea = 10 ± 2 kJ/mol
  COC(=O)C1=CCC1C(C)=[OH+]   Ea = 23 ± 2 kJ/mol
  COC(=O)C1(C(C)=[OH+])C=CC1   Ea = 29 ± 2 kJ/mol
  C=C=[O+]C1(C(=O)OC)CCC1   Ea = 118 ± 2 kJ/mol